Reactions found by calculation (electronic energies, gas phase; products apart; from a machine-learned potential)

reactant: CC(N)=[C:1]=C=[N:2][Cl:3]
product: C/C(N)=[C:1](/C#[N:2])[Cl:3]
bonds: broken N2–Cl3; formed C1–Cl3
reaction energy: -57.7 ± 0.5 kcal/mol
barrier: 30.7 ± 2.1 kcal/mol

reactant: CC([NH2:1])=[C:2]=C=NCl
product: CC(=[NH:1])[CH:2]=C=NCl
bonds: broken N1–H3; formed C2–H3
reaction energy: -10.0 ± 0.5 kcal/mol
barrier: 44.9 ± 0.5 kcal/mol

reactant: CC(=C=C=[N:2]Cl)[NH2:1]
product: CC(C#C[NH:2]Cl)=[NH:1]
bonds: broken N1–H3; formed N2–H3
reaction energy: +10.1 ± 0.5 kcal/mol
barrier: 46.8 ± 0.5 kcal/mol

* * *

reactant: CN[C@:1]([C@@H](C)O[SiH3])([OH:2])[S:3]C
product: CN[C:1](C(C)O[SiH3])=[O:2].C[SH:3]
bonds: broken C1–S3, O2–H4; formed S3–H4
reaction energy: -6.2 ± 0.7 kcal/mol
barrier: 30.7 ± 0.7 kcal/mol

reactant: CS[C@:2]([C@@H](C)O[SiH3])([NH:1]C)[OH:3]
product: CS[C:2](C(C)O[SiH3])=[O:3].C[NH2:1]
bonds: broken N1–C2, O3–H4; formed N1–H4
reaction energy: +2.9 ± 0.7 kcal/mol
barrier: 34.9 ± 0.7 kcal/mol

reactant: C[C@H](O[SiH3])[C@@:2](O)([NH:1]C)[S:3]C
product: CC(O[SiH3])/[C:2](O)=[N:1]/C.C[SH:3]
bonds: broken N1–H4, C2–S3; formed S3–H4
reaction energy: +12.1 ± 0.7 kcal/mol
barrier: 37.1 ± 0.7 kcal/mol

reactant: C[C@H](O[SiH3])[C@@:2](O)([NH:1]C)[S:3]C
product: CC(O[SiH3])/[C:2](O)=[N:1]\C.C[SH:3]
bonds: broken N1–H4, C2–S3; formed S3–H4
reaction energy: +12.0 ± 0.7 kcal/mol
barrier: 40.9 ± 0.7 kcal/mol